Loss of propene: 11 computed examples (electronic energies, gas phase; products apart; closed-shell steps only; from a machine-learned potential)

reaction energy, barrier in kcal/mol
C=CCC(O)(O)O>>C=CC.O=C(O)O  -4.2 ± 0.3  45.8 ± 0.3
CCCOC(=S)C(C)O>>C=CC.CC(O)C(=O)S  15.1 ± 0.6  47.6 ± 0.6
C=C(CN=O)OCCC>>C=CC.CC(=O)CN=O  7.0 ± 0.6  49.0 ± 0.7
CC(=S)/N=N/CC(C)C>>C=CC.C=NNC(C)=S  12.2 ± 0.6  49.3 ± 2.1
C=NC(Br)(CCC)OC>>C/N=C(\Br)OC.C=CC  18.4 ± 0.6  54.3 ± 0.7
CC(C)OC(C)(Cl)Br>>C=CC.CC(O)(Cl)Br  20.0 ± 0.6  58.3 ± 0.6
C=NC(Br)(CCC)OC>>C/N=C(/Br)OC.C=CC  25.1 ± 0.6  58.9 ± 0.6
CCCC(CO)C(C)=O>>C/C(O)=C\CO.C=CC  36.5 ± 0.4  66.1 ± 0.4
CCCOC(=S)C(C)O>>C=CC.CC(O)C(O)=S  16.9 ± 0.6  66.1 ± 0.6
C=C(C)O/C(=C\C)C(C)(N)O>>C=CC.C=CC(=O)C(C)(N)O  7.4 ± 0.8  69.4 ± 0.8
C=C(CN=O)OCCC>>C=C(O)CN=O.C=CC  16.8 ± 0.6  71.0 ± 0.7